Calculated barriers (gas phase, no zero-point energy; relative to separate molecules; ±0.03 eV)

reaction, barrier (eV)
CC1NC1=S.N#CCOC=O -> CC1N=C1SC(=N)COC=O | 0.68
CC1NC1=S.N#CCOC=O -> CC1=C(SOCOCC#N)N1 | 3.29
CC1NC1=S.N#CCOC=O -> CC(CC#N)N=C=S.O=CO | 3.52